[R]CS(C)=O ([1,3] hydrogen shift): calculated barriers for 48 substituents R (gas phase, no zero-point energy; lowest routes found; machine-learned potential)

R = silyl: CS(=O)C[SiH3] → [CH2-][S+](O)C[SiH3]

R,barrier / kcal/mol,reaction energy / kcal/mol
amino,49.4 ± 0.4,+27.0 ± 0.4
tert-butyl,49.5 ± 0.6,+28.6 ± 0.6
methyl,49.5 ± 0.4,+27.8 ± 0.4
allyl,49.6 ± 0.5,+28.0 ± 0.5
H,49.8 ± 0.3,+27.8 ± 0.3
chloromethyl,49.9 ± 0.5,+27.7 ± 0.4
vinyl,50.0 ± 0.5,+28.2 ± 0.4
trimethylsilyl,50.0 ± 0.6,+29.0 ± 0.6
fluoromethyl,50.1 ± 0.4,+28.2 ± 0.4
isopropenyl,50.1 ± 0.5,+28.6 ± 0.5
acetoxy,50.2 ± 0.6,+26.4 ± 0.6
silyl,50.2 ± 0.4,+28.3 ± 0.4
carboxymethyl,50.2 ± 0.6,+28.6 ± 0.6
oxiranyl,50.3 ± 0.5,+28.1 ± 0.5
methoxy,50.4 ± 0.5,+27.5 ± 0.4
dimethylamino,50.4 ± 0.5,+27.8 ± 0.5
cyanomethyl,50.5 ± 0.5,+28.0 ± 0.5
dimethylphosphino,50.6 ± 0.5,+29.1 ± 0.5
aminomethyl,50.6 ± 0.4,+28.9 ± 0.4
trifluoromethyl,50.7 ± 0.6,+28.0 ± 0.6
fluoro,50.7 ± 0.3,+27.3 ± 0.4
4-aminophenyl,50.8 ± 0.8,+29.2 ± 0.8
phenyl,50.8 ± 0.7,+29.2 ± 0.7
4-methylphenyl,50.8 ± 0.8,+29.3 ± 0.8
methylthio,50.9 ± 0.4,+29.3 ± 0.4
dihydroxyboryl,51.0 ± 0.5,+31.2 ± 0.5
4-pyridyl,51.0 ± 0.7,+29.3 ± 0.7
bromo,51.1 ± 0.4,+29.7 ± 0.4
chloro,51.1 ± 0.3,+29.3 ± 0.4
2-furyl,51.2 ± 0.7,+29.3 ± 0.7
4-(trifluoromethyl)phenyl,51.2 ± 1.0,+29.3 ± 1.0
formyl,51.2 ± 0.4,+28.0 ± 0.4
2-thienyl,51.3 ± 0.6,+28.7 ± 0.7
methylsulfonyl,51.3 ± 0.6,+29.4 ± 0.6
4-cyanophenyl,51.3 ± 0.8,+29.2 ± 0.8
methoxycarbonyl,51.5 ± 0.6,+29.0 ± 0.6
acetamido,51.5 ± 0.6,+29.0 ± 0.6
phenoxy,51.6 ± 0.8,+29.2 ± 0.8
hydroxy,51.6 ± 0.4,+29.2 ± 0.4
trifluoromethoxy,51.7 ± 0.6,+28.5 ± 0.6
propynyl,52.0 ± 0.5,+29.7 ± 0.5
cyano,52.2 ± 0.4,+29.5 ± 0.4
acetyl,52.3 ± 0.5,+30.0 ± 0.5
ethynyl,52.3 ± 0.5,+29.7 ± 0.4
methylsulfinyl,52.4 ± 0.5,+27.5 ± 0.5
carbamoyl,52.8 ± 0.5,+30.4 ± 0.5
nitro,53.0 ± 0.5,+27.7 ± 0.5
carboxy,54.3 ± 0.5,+31.9 ± 0.5